Calculated relative energies of isomers, kcal/mol (electronic energies, gas phase; best shapes found; ±0.7 kcal/mol)

COC(=O)c1ccc(N)s1 < COC(=O)C1C=CC(=N)S1 < COC(=O)C1=CCC(=N)S1 < COC(=O)/C(S)=C/C=C=N < COC(=O)C(=S)C=C=CN
0.0, 11.7, 11.8, 38.4, 51.8

---

CCC(O)/C(Cl)=C(\F)C=O < CC[C@@H]1O[C@@]1(Cl)[C@@H](F)C=O < CC[C@@H]1O[C@]1(Cl)[C@H](F)C=O < CC[C@@H]1O[C@]1(Cl)/C(F)=C\O
0.0, 10.2, 11.9, 15.1